Calculated reactions, lowest barriers found (electronic energies, gas phase; reactants and products apart; machine-learned potential, ±0.8 kcal/mol)

reaction, barrier, reaction energy (kcal/mol)
FC1=NC(F)C1.[O-]C12O[S+]1N2Cl>>C=C(F)/N=C/F.O=C1OSN1Cl  26.9  -4.7